Lowest calculated barriers found (electronic energies, gas phase; relative to separate molecules; ±4 kJ/mol)

CC/C=C(/C#N)N=O
- C/C=C/C(C#N)=N\O: ΔE -74 kJ/mol, Ea = 99 kJ/mol  ([1,5] hydrogen shift)
- N#CC1=NOCCC1: ΔE -88 kJ/mol, Ea = 296 kJ/mol

C1=CCCC1.N=c1[c-][nH+]c(Br)no1
- N=C1ON=C(Br)N[C@]12[C@H]1CCC[C@H]12: ΔE -241 kJ/mol, Ea = 2 kJ/mol  ([2+1] cycloaddition)
- N=C1ON=C(Br)N[C@H]1[C@H]1C=CCC1: ΔE -277 kJ/mol, Ea = 143 kJ/mol  (addition)
- N=C1[C]N[C@](Br)([C@H]2C=CCC2)NO1: ΔE -91 kJ/mol, Ea = 144 kJ/mol  (addition)
- N=C1[C]N[C@H](Br)N([C@@H]2C=CCC2)O1: ΔE -68 kJ/mol, Ea = 153 kJ/mol  (addition)